Loss of hydrogen cyanide: 6 computed examples (gas phase, electronic energies; products apart; ±0.7 kcal/mol)

reaction energy, barrier in kcal/mol
- C=C([C@@H](C)N)[C@@H](C)C=N → C#N.C/C=C(/C)C(C)N: 9, 42
- C=NOC(=C)O/C(=C\[SiH3])CN → C#N.CC(=O)O/C(=C\[SiH3])CN: -55, 18
- C=C([C@@H](C)N)[C@@H](C)C=N → C#N.C/C=C(\C)C(C)N: 8, 43
- N=COC=O → C#N.O=CO: 3, 27
- C=C1[C@@]2(Cl)C=N[C@]1(C)OC2=O → C#N.C=C(C(C)=O)C(Cl)=C=O: 26, 46
- C=C=C(CCC)C(S)C=N → C#N.C=C/C(=C\S)CCC: -6, 40